Calculated reactions, lowest barriers found (electronic energies, gas phase; products apart; ±0.03 eV)

C/C(O)=C(/CBr)C(C)(O)Br
→ Br.C=C(C(C)=O)C(C)(O)Br: ΔE 0.42 eV, Ea = 0.73 eV  (loss of hydrogen bromide)
→ Br.CC(=O)/C(CBr)=C(\C)O: ΔE 0.21 eV, Ea = 0.73 eV  (loss of hydrogen bromide)
→ Br.C=C(O)/C(CBr)=C(\C)O: ΔE 0.79 eV, Ea = 0.93 eV  (loss of hydrogen bromide)